Computed reactions, easiest found (gas phase, electronic energies; products apart, ions in contact; ±3 kJ/mol)

# CC1=CC(C=S)C=C1
  CC1=CC=CC1C=S   ΔE 0 kJ/mol; activation energy 78 kJ/mol
  CC1=CCC(C=S)=C1   ΔE -38 kJ/mol; activation energy 104 kJ/mol
  CC1=C[C@@H]2S[C@@H]3[C@H]1[C@@H]32   ΔE 73 kJ/mol; activation energy 138 kJ/mol
  CC1=C[C@@H]2[C@@H]3S[C@H]1[C@H]23   ΔE 72 kJ/mol; activation energy 145 kJ/mol
  CC1=CC[C@@H]2C(=S)[C@H]12   ΔE 69 kJ/mol; activation energy 270 kJ/mol


# CC(C)=C(CCl)C(C)O
  C=C(C)C(=C)C(C)O.Cl   ΔE 77 kJ/mol; activation energy 179 kJ/mol
  C=CC(CCl)=C(C)C.O   ΔE 51 kJ/mol; activation energy 304 kJ/mol
  CC(C)[C@@]1(CCl)O[C@H]1C   ΔE 40 kJ/mol; activation energy 341 kJ/mol
  CC(C)=CCCl.CC=O   ΔE 57 kJ/mol; activation energy 350 kJ/mol
  C.CC(C)=C(C=O)CCl   ΔE 35 kJ/mol; activation energy 378 kJ/mol


# C=C(C)N(CS)C(C)(N)Cl
  C=C(C)[NH+](C[S-])C(C)(N)Cl   ΔE 98 kJ/mol; activation energy 147 kJ/mol
  C=S.CC(C)=NC(C)(N)Cl   ΔE 54 kJ/mol; activation energy 163 kJ/mol
  CC(=N)Cl.CC(C)=NCS   ΔE 17 kJ/mol; activation energy 194 kJ/mol


# CN(CO)CC(C)(O)Br
  Br.CC(=O)CN(C)CO   ΔE 56 kJ/mol; activation energy 112 kJ/mol
  CC(=O)C[NH+](C)CO.[Br-]   ΔE -9 kJ/mol; activation energy 144 kJ/mol
  CN(CO)CC(O)CBr   ΔE 24 kJ/mol; activation energy 220 kJ/mol
  C=C(Br)CN(C)CO.O   ΔE 93 kJ/mol; activation energy 335 kJ/mol
  CC(=O)Br.CN(C)CO   ΔE 47 kJ/mol; activation energy 366 kJ/mol